Calculated reactions, lowest barriers found (electronic energies, gas phase; products apart; closed-shell steps only; machine-learned potential, ±3 kJ/mol)

From CC(=O)[n+]1ccccc1[SiH3]

| product | barrier (kJ/mol) | reaction energy (kJ/mol) |
|---|---|---|
| CC1=[O+][C@]2([SiH3])[C@@H]3C=C[C@H]1N32 | 383 | +273 |

From C=C[C@]1(C)C[C@@](C)(N)C1=O

| product | barrier (kJ/mol) | reaction energy (kJ/mol) |
|---|---|---|
| C=CC(=C)CC(C)(N)C=O | 290 | +13 |
| C=CC1(C)C=C(C)C1=O.N | 297 | +67 |
| C=CC(C)(C)C(=O)C(C)=N | 376 | -16 |
| C[C@@H]1C[C@@]2(N)C[C@]1(C)C2=O | 391 | -46 |
| C[C@@]12CCC[C@@](N)(C1)C2=O | 452 | -72 |